Calculated relative energies of isomers, eV (gas phase, no zero-point energy; best shapes found)

CCC1C=C(CCl)OC1=S < CC[C@]12C=C(CCl)O[C@H]1S2 < CC/C(C=S)=C/C(=O)CCl < C/C=C(C=S)\C=C(/O)CCl < CCC(=C=S)/C=C(\O)CCl < CC/C(C=S)=C/C(O)=C\Cl
0.00, 0.34 ± 0.03, 0.49 ± 0.03, 0.61 ± 0.03, 0.85 ± 0.03, 0.86 ± 0.03

CC/C=[O+]/C < C=[O+]C(C)C < C=[O+]CCC
0.00, 0.30 ± 0.01, 0.54 ± 0.01

C=C(C)C1(P)NCSN1 < C=C(C)C1(NS)PN1C < C=NC(P)(NS)C(=C)C < C=C(C)C(P)(N=S)NC
0.00, 0.69 ± 0.03, 0.78 ± 0.03, 1.23 ± 0.09

C/C(N)=C/C(C)(N)CO < C/C(=C/O)[C@@H](N)[C@H](C)N < C[C@H](N)[C@@H]1N[C@@]1(C)CO
0.00, 0.15 ± 0.03, 0.64 ± 0.03